Computed reactions, easiest found (gas phase, no zero-point energy; products apart; ±3 kJ/mol)

CC(C)(N)C(C=N)C(=[NH2+])[BH2-]F
1. B/C(N)=C(/C=N)C(C)(C)N.F; barrier 228 kJ/mol, ΔE = 193 kJ/mol  (loss of hydrogen fluoride)
2. CC(C)(N)/C(C=[NH2+])=C(/N)[BH2-]F; barrier 270 kJ/mol, ΔE = 0 kJ/mol  ([1,3] hydrogen shift)

CC(O)C(=O)C(=S)C(N)=O
1. C[C@H](O)[C@]1(C(N)=O)SC1=O; barrier 147 kJ/mol, ΔE = -10 kJ/mol
2. C[C@H]1O[C@](S)(C(N)=O)C1=O; barrier 177 kJ/mol, ΔE = 31 kJ/mol
3. C[C@H]1O[C@](N)(O)C(=S)C1=O; barrier 179 kJ/mol, ΔE = 37 kJ/mol
4. CC(O)C(=O)C(=S)C(=N)O; barrier 211 kJ/mol, ΔE = 57 kJ/mol  ([1,3] hydrogen shift)
5. C[C@H](O)C(=O)[C@]1(S)OC1=N; barrier 222 kJ/mol, ΔE = 166 kJ/mol
6. CC(O)C(O)=C=S.N=C=O; barrier 230 kJ/mol, ΔE = 140 kJ/mol  (loss of isocyanic acid)
7. C[C@H](O)[C@]1(O)OC(=N)C1=S; barrier 256 kJ/mol, ΔE = 114 kJ/mol
8. CC(O)C(=O)C=S.N=C=O; barrier 358 kJ/mol, ΔE = 73 kJ/mol  (loss of isocyanic acid)

C/C=N/O[SiH](C)C(C)=O
1. C=C1O[C@H](C)NO[Si@H]1C; barrier 204 kJ/mol, ΔE = 41 kJ/mol
2. CC#N.CC(=O)[SiH](C)O; barrier 240 kJ/mol, ΔE = -144 kJ/mol
3. C/C=N/O/[Si](C)=C(\C)O; barrier 263 kJ/mol, ΔE = 156 kJ/mol  ([1,3] hydrogen shift)
4. C=CNO[SiH](C)C(C)=O; barrier 299 kJ/mol, ΔE = 58 kJ/mol  ([1,3] hydrogen shift)